Easiest reactions found, calculated (gas phase, no zero-point energy; products apart)

reaction, barrier, reaction energy (kcal/mol)
C[C@@]12OC=C1[C@H](S)O2>>CC1=C(C=O)C(S)O1,4.5 ± 0.6,-49.2 ± 0.6
C[C@@]12OC=C1[C@H](S)O2>>CC(=O)OC=C=CS,38.0 ± 2.1,-52.9 ± 0.6
C[C@@]12OC=C1[C@H](S)O2>>CC1(O)OC=C1C=S,40.5 ± 0.6,-48.4 ± 0.6
C[C@@]12OC=C1[C@H](S)O2>>C#CC(C)=O.O=CS,50.0 ± 0.7,-32.3 ± 0.6